Computed reactions, easiest found (gas phase, electronic energies; reactants and products apart; ±3 kJ/mol)

product, barrier, reaction energy (kJ/mol)

Reactions of CCC(=S)BS.OPCCS
CCC(BS)SP(O)CCS	86	-165  (addition)
CCC(BS)SOPCCS	191	-9  (addition)

Reactions of CNC(=C=O)CC=N
C#N.C=C(C=O)NC	165	-33  (loss of hydrogen cyanide)